Partners for C1CO1: lowest calculated barriers found (gas phase, no zero-point energy; relative to the pair in contact; products in contact; closed-shell steps only)

| partner | products | barrier (kcal/mol) | reaction energy (kcal/mol) |
|---|---|---|---|
| hydroperoxide ion | [O-]CCOO | 6.2 ± 0.2 | -35.0 ± 0.2 |
| methoxide | COCC[O-] | 7.4 ± 0.2 | -25.1 ± 0.2 |
| fluoride | [O-]CCF | 7.7 ± 0.3 | -10.6 ± 0.3 |
| hydroxide | [O-]CCO | 8.4 ± 0.2 | -35.5 ± 0.2 |
| methanethiolate | CSCC[O-] | 11.0 ± 0.4 | -12.6 ± 0.3 |
| cyanomethanide | N#CCCC[O-] | 11.1 ± 0.4 | -37.9 ± 0.5 |
| acetaldehyde enolate | C=COCC[O-] | 13.7 ± 0.2 | -4.2 ± 0.2 |
| cyanide | N#CCC[O-] | 14.6 ± 0.4 | -23.1 ± 0.3 |
| nitrite | O=NOCC[O-] | 18.8 ± 0.5 | +7.1 ± 0.5 |
| borohydride | B.CC[O-] | 18.8 ± 0.3 | +4.3 ± 0.3 |
| azide ion | [N-]=[N+]=NCC[O-] | 19.1 ± 0.4 | +4.6 ± 0.4 |
| acetylium | CC1=[O+]COC1 | 25.9 ± 0.2 | -43.4 ± 0.2 |
| dihydrogen phosphate | O=P(O)(O)OCC[O-] | 26.6 ± 0.6 | +17.4 ± 0.6 |
| bromide | [O-]CCBr | 64.9 ± 2.1 | +19.4 ± 0.3 |
| chloride | C=C.[O-]Cl | 70.6 ± 0.3 | +55.9 ± 0.3 |